Partners for C=C=CCC#N: lowest computed barriers found (gas phase, electronic energies; reactants and products apart; machine-learned potential)

- methylborane → C=CC(BC)CC#N (barrier -19 ± 2 kJ/mol, reaction energy -191 ± 2 kJ/mol)
- dimethylborane → CB(C)C/C=C\CC#N (barrier 15 ± 3 kJ/mol, reaction energy -192 ± 3 kJ/mol)
- ozone → C=C1OOOC1CC#N (barrier 22 ± 5 kJ/mol, reaction energy -292 ± 5 kJ/mol)
- performic acid → C=C1OC1CC#N.O=CO (barrier 81 ± 3 kJ/mol, reaction energy -232 ± 3 kJ/mol)
- dimethylamine → [CH2-]/C(=C\CC#N)[NH+](C)C (barrier 88 ± 3 kJ/mol, reaction energy 57 ± 3 kJ/mol)
- furan → N#CC/C=C1\C[C@@H]2C=C[C@H]1O2 (barrier 91 ± 3 kJ/mol, reaction energy -103 ± 3 kJ/mol)
- 1-methoxybutadiene → C=C1[C@@H](CC#N)CC=C[C@H]1OC (barrier 95 ± 4 kJ/mol, reaction energy -228 ± 4 kJ/mol)
- nitrone → C=C(/C=C/C#N)[N+](C)(C)[O-] (barrier 123 ± 3 kJ/mol, reaction energy -59 ± 3 kJ/mol)
- phenol → N#CC/C=C1\C[C@@H]2C=C[C@H]1C=C2O (barrier 149 ± 4 kJ/mol, reaction energy -53 ± 4 kJ/mol)
- methyl vinyl ether → C#CC(CC#N)CCOC (barrier 157 ± 3 kJ/mol, reaction energy -90 ± 3 kJ/mol)